Isomers, calculated energies in kJ/mol (gas phase, no zero-point energy; best shapes found; machine-learned potential, ±2 kJ/mol)

| isomer | energy |
|---|---|
| CBOc1ccccc1 | 0 |
| B1CC2C=CCC=C2O1 | 81 |
| CB1OC12C=CCC=C2 | 156 |
| CB1OC12C=CC=CC2 | 161 |
| CBOC1=C=CC=CC1 | 311 |

| isomer | energy |
|---|---|
| CC(=N)N1CP1 | 0 |
| C=C(N)/N=C\P | 27 |
| C=C(N)N1CP1 | 30 |
| C/C(N)=[N+]1/C[P-]1 | 73 |
| C=[PH]=NC(=C)N | 85 |
| C=C([NH-])[NH+]1CP1 | 219 |

| isomer | energy |
|---|---|
| Cc1cc(C)on1 | 0 |
| CC#C/C(C)=N/O | 190 |
| CC=C=C(C)N=O | 254 |
| CC#CC(C)N=O | 270 |
| C=C=C1C(C)N1O | 351 |

| isomer | energy |
|---|---|
| CC1CBSC1 | 0 |
| C=C(C)CBS | 67 |
| CC1(C)CB1S | 126 |